Loss of carbon monoxide, calculated (gas phase, no zero-point energy; products apart; closed-shell steps only; from a machine-learned potential)

(barrier, reaction energy; kcal/mol)
CC1CCC(=O)C(=O)S1>>CC1CCC(=O)S1.[C-]#[O+]  38.8 ± 0.6  -6.2 ± 0.6
O=C1CC(C(=S)CCF)=N1>>FCCC(=S)C1=NC1.[C-]#[O+]  72.9 ± 2.2  27.4 ± 0.7
O=C=C1COC=C(F)C1>>FC1=COCC=C1.[C-]#[O+]  71.0 ± 0.6  -0.5 ± 0.7
O=C=C(C=O)C=S>>O=C=C=CS.[C-]#[O+]  41.7 ± 0.5  21.3 ± 0.5
C=CC(F)(C(=O)F)C(C)C>>C=CC(F)(F)C(C)C.[C-]#[O+]  86.2 ± 0.7  7.0 ± 0.7
COC(=C=C(C)C)C=O>>COC#CC(C)C.[C-]#[O+]  51.4 ± 0.4  14.2 ± 0.4